Calculated reaction energies (gas phase, no zero-point energy; products apart; ±2 kJ/mol)

**NC(O)/C=C/C=O**
* N.O=C/C=C/C=O, ΔE = 38 kJ/mol  (loss of ammonia)
* N[C@H]1O[C@H]1/C=C\O, ΔE = 57 kJ/mol
* N[C@H](O)[C@@H]1C=CO1, ΔE = 107 kJ/mol  (ring closure (ring of 4))
* N=C/C=C/C=O.O, ΔE = 45 kJ/mol  (loss of water)
* N[C@H]1O[C@H]1CC=O, ΔE = 57 kJ/mol
* NC(O)C=C=CO, ΔE = 99 kJ/mol  ([1,3] hydrogen shift)
* C=CC=O.N=CO, ΔE = 46 kJ/mol